Isomers, calculated energies in kcal/mol (electronic energies, gas phase; best shapes found; from a machine-learned potential, ±0.6 kcal/mol)

FC1=CCCC1 < FCC1=CCC1 < F[C@@H]1[C@@H]2CC[C@H]12
0.0, 25.9, 30.7

C[C@H]1O[C@H](C=O)CS1 < CC1OC(CO)=CS1 < C=C1OCSC(C)O1 < C[C@H]1O[C@@]2(CO2)CS1 < [CH2-]/[O+]=C1\CSC(C)O1
0.0, 5.5, 13.2, 14.8, 64.4